Calculated relative energies of isomers, kcal/mol (gas phase, electronic energies; best shapes found; from a machine-learned potential, ±0.6 kcal/mol)

isomer,energy
CC(Cl)(CN)C(N)=O,0
CC(N)(CN)C(=O)Cl,11
CC(=O)C(N)(Cl)CN,13
C[C@@]1(N)CN[C@@]1(O)Cl,29
C[C@@]1(CN)N[C@@]1(O)Cl,40

isomer,energy
S=C1CCOCN1,0
SC1=NCOCC1,7
C=NC(S)CC=O,19
C=C/C(S)=N\CO,22

isomer,energy
C[C@@H](/C=N/O)[C@@H]1S[C@H]1Cl,0
C[C@@H](/C=N/O)[C@@H](Cl)C=S,1
CC(/C=N/O)/C=C(\S)Cl,2
C[C@@H](/C=N/O)[C@H](Cl)C=S,2
C/C(=C/NO)[C@@H]1S[C@H]1Cl,12

isomer,energy
C[C@@H]1C[C@@](C)(Cl)[C@H](C)S1,0
CC[C@@H]1S[C@@H](C)[C@]1(C)Cl,13
C/C=C/[C@@](C)(Cl)[C@H](C)S,20
CC[C@@H]1C[C@H](S)[C@]1(C)Cl,23